Calculated reactions (gas phase, electronic energies; relative to separate molecules; from a machine-learned potential, ±0.9 kcal/mol)

reaction, barrier (kcal/mol)
CCn1[nH]cnc1=O.C[SiH]1C=NC1>>CCN1NC=N[C@]12C=NC[Si@@H](C)O2,19.9
CCn1[nH]cnc1=O.C[SiH]1C=NC1>>CCN(NCN=C=O)[Si]1(C)C=NC1,31.8
CCn1[nH]cnc1=O.C[SiH]1C=NC1>>CCN1NCN=C1O[Si]1(C)C=NC1,60.0